Calculated reactions, lowest barriers found (gas phase, electronic energies; reactants and products apart)

# N#C[C@@H]1S[C@H]1O
1. N#CC(S)C=O; barrier 35 ± 1 kcal/mol, ΔE -4 ± 1 kcal/mol
2. N#C[CH-]/[S+]=C\O; barrier 48 ± 2 kcal/mol, ΔE 26 ± 1 kcal/mol  (ring opening)
3. N#C/C=C(/O)S; barrier 50 ± 2 kcal/mol, ΔE -7 ± 1 kcal/mol


# Fc1[nH]c[c-][nH+]1.OC[S+]1[BH2-]C1Cl
1. OCSC(Cl)[BH2-]c1c[nH]c(F)[nH+]1; barrier 0 ± 1 kcal/mol, ΔE -60 ± 1 kcal/mol


# BC1=C(C)[C@@H]([C@@H](C)CC)O1
1. CCC(C)/C=C(\C)C1=[O+][BH2-]1; barrier 30 ± 1 kcal/mol, ΔE -16 ± 1 kcal/mol  ([1,4] shift of a group)
2. [BH2-]=C1[O+]=C([C@@H](C)CC)[C@@H]1C; barrier 44 ± 1 kcal/mol, ΔE 27 ± 1 kcal/mol  ([1,2] hydrogen shift)


# C/C(O)=N/C=O
1. CC(=O)/N=C\O; barrier 3 ± 1 kcal/mol, ΔE 0 ± 1 kcal/mol  ([1,5] hydrogen shift)
2. C=C(O)NC=O; barrier 66 ± 1 kcal/mol, ΔE 8 ± 1 kcal/mol  ([1,3] hydrogen shift)
3. CC#N.O=CO; barrier 68 ± 1 kcal/mol, ΔE 7 ± 1 kcal/mol  (loss of formic acid)


# C=C(P)/C=C/S.N=C1C=CO1
1. N=C1O[C@@H]2CC(P)=C[C@H](S)[C@H]12; barrier 14 ± 1 kcal/mol, ΔE -59 ± 1 kcal/mol  ([4+2] cycloaddition)
2. N=C1O[C@@H]2[C@H](S)C=C(P)C[C@H]12; barrier 15 ± 1 kcal/mol, ΔE -59 ± 1 kcal/mol  ([4+2] cycloaddition)
3. N=C1O[C@@H]2CC(P)=C[C@@H](S)[C@H]12; barrier 16 ± 1 kcal/mol, ΔE -54 ± 1 kcal/mol  ([4+2] cycloaddition)


# COC1=CC#[PH]1.N#CCCBr
1. CO[C@@]12P=C1[C@@H]2C(=N)CCBr; barrier 24 ± 1 kcal/mol, ΔE -14 ± 1 kcal/mol


# C=C1N2CSN12.CC(N)CO
1. C[C@@H](N)CO[C@@]1(C)N2CSN21; barrier 49 ± 1 kcal/mol, ΔE -30 ± 1 kcal/mol  (addition)


# CC(C)(Cl)OC(O)CCF
1. CC(C)(O)Cl.O=CCCF; barrier 50 ± 1 kcal/mol, ΔE 14 ± 1 kcal/mol
2. CC(C)=O.OC(Cl)CCF; barrier 50 ± 1 kcal/mol, ΔE 10 ± 1 kcal/mol  (loss of acetone)
3. C=CC(O)OC(C)(C)Cl.F; barrier 68 ± 1 kcal/mol, ΔE 17 ± 1 kcal/mol  (loss of hydrogen fluoride)
4. CC(C)(Cl)O/C=C\CF.O; barrier 73 ± 1 kcal/mol, ΔE 21 ± 1 kcal/mol  (loss of water)
5. C[C@@H](CCl)O[C@H](O)CCF; barrier 77 ± 1 kcal/mol, ΔE 7 ± 1 kcal/mol
6. CC(C)Cl.O=C(O)CCF; barrier 93 ± 2 kcal/mol, ΔE -7 ± 1 kcal/mol
7. CC(C)(Cl)OC=O.CCF; barrier 94 ± 1 kcal/mol, ΔE 7 ± 1 kcal/mol


# BC(C)(CC)C/C=C\C
1. CC[C@@H]1B[C@](C)(CC)C1; barrier 14 ± 1 kcal/mol, ΔE -3 ± 1 kcal/mol
2. B/C(C)=C\C.C=CCC; barrier 36 ± 1 kcal/mol, ΔE 16 ± 1 kcal/mol
3. B/C(C)=C/C.C=CCC; barrier 36 ± 1 kcal/mol, ΔE 16 ± 1 kcal/mol
4. BC(=C)CC.C=CCC; barrier 41 ± 1 kcal/mol, ΔE 18 ± 1 kcal/mol
5. B=C(C)CC.C=CCC; barrier 67 ± 1 kcal/mol, ΔE 37 ± 1 kcal/mol


# CCC(=C=NC)C(O)SC
1. CCC(=C=NC)C=O.CS; barrier 40 ± 1 kcal/mol, ΔE 7 ± 1 kcal/mol  (loss of methanethiol)
2. C=S.CCC(/C=N\C)=C/O; barrier 43 ± 1 kcal/mol, ΔE 20 ± 1 kcal/mol
3. CCC#CNC.CSC=O; barrier 45 ± 1 kcal/mol, ΔE 21 ± 1 kcal/mol
4. CC[C@@H]1/C(=N/C)O[C@H]1SC; barrier 60 ± 1 kcal/mol, ΔE -12 ± 1 kcal/mol
5. CCC=C=NC.CSC=O; barrier 60 ± 1 kcal/mol, ΔE 8 ± 1 kcal/mol
6. C/N=C/C1(C(O)SC)CC1; barrier 62 ± 2 kcal/mol, ΔE -1 ± 1 kcal/mol
7. CSC(O)C1=[C-][NH+](C)CC1; barrier 66 ± 1 kcal/mol, ΔE 32 ± 1 kcal/mol


# C=N/C(O)=C1/SN1C
1. C=NC(=O)/C(S)=N\C; barrier 13 ± 2 kcal/mol, ΔE -35 ± 1 kcal/mol
2. CN1CN=C(O)C1=S; barrier 17 ± 2 kcal/mol, ΔE -69 ± 1 kcal/mol  ([1,5] shift of a group)
3. CN1SC12CN=C2O; barrier 29 ± 1 kcal/mol, ΔE -13 ± 1 kcal/mol  (ring closure (ring of 4))
4. CC/N=C(/O)C1=NS1; barrier 53 ± 1 kcal/mol, ΔE -18 ± 1 kcal/mol  ([1,5] shift of a group)


# CC(N)(N)CO
1. CC(=N)CO.N; barrier 44 ± 1 kcal/mol, ΔE 11 ± 1 kcal/mol  (loss of ammonia)
2. C/C(N)=C/O.N; barrier 73 ± 1 kcal/mol, ΔE 14 ± 1 kcal/mol  (loss of ammonia)
3. C=C(N)CO.N; barrier 76 ± 1 kcal/mol, ΔE 17 ± 1 kcal/mol  (loss of ammonia)
4. CC1(N)CN1.O; barrier 83 ± 1 kcal/mol, ΔE 26 ± 1 kcal/mol  (loss of water)
5. CC(=N)N.CO; barrier 86 ± 1 kcal/mol, ΔE 13 ± 1 kcal/mol  (loss of methanol)
6. CC(N)(N)C=O.[H][H]; barrier 90 ± 1 kcal/mol, ΔE 27 ± 1 kcal/mol  (loss of hydrogen)